Computed barriers for different R in [R]c1ccc[nH]1 with formic acid ([4+2] cycloaddition) (gas phase, no zero-point energy; relative to separate molecules; lowest routes found; machine-learned potential, ±0.7 kcal/mol)

R = difluoromethyl: FC(F)c1ccc[nH]1.O=CO → O[C@@H]1O[C@]2(C(F)F)C=C[C@H]1N2

barrier, reaction energy (kcal/mol)
- dimethylamino  26.9  21.8
- hydroxymethyl  33.5  23.9
- ethyl  36.3  23.9
- aminomethyl  37.8  25.4
- difluoromethyl  41.2  27.3